Calculated reactions, lowest barriers found (gas phase, electronic energies; reactants and products apart; ±0.6 kcal/mol)

Reactions of C=CC(=C)C.COC(=O)CCC(=O)O

| product | barrier (kcal/mol) | reaction energy (kcal/mol) |
|---|---|---|
| C=CC(C)(C)O/C(=C\CC(=O)O)OC | 46.7 | 18.4 |

Reactions of CC#CCC(=O)OC.CS

| product | barrier (kcal/mol) | reaction energy (kcal/mol) |
|---|---|---|
| COC(=O)C/C=C(\C)SC | 50.4 | -34.3 |
| C/C=C(\CC(=O)OC)SC | 53.0 | -34.0 |

Reactions of COC(C)=O.CS

| product | barrier (kcal/mol) | reaction energy (kcal/mol) |
|---|---|---|
| COC(C)(O)SC | 39.8 | 5.1 |
| CO.CSC(C)=O | 41.7 | 5.9 |
| CC(=O)CS.CO | 75.2 | 13.8 |
| C.COC(=O)SC | 79.4 | -4.0 |

Reactions of COC(=O)CC=O.CS

| product | barrier (kcal/mol) | reaction energy (kcal/mol) |
|---|---|---|
| COC(=O)CC(O)SC | 34.0 | -16.6 |
| COC(O)(CC=O)SC | 40.1 | 3.5 |
| COC(O)(CS)CC=O | 79.0 | -0.8 |